Calculated reactions, lowest barriers found (gas phase, no zero-point energy; reactants and products apart)

# CC/C=C(\C)C(=C=O)CF

| product | barrier (kcal/mol) | reaction energy (kcal/mol) |
|---|---|---|
| CCC1C(=O)C(CF)=C1C | 26.4 ± 0.7 | -2.8 ± 0.7 |
| CC[C@H]1[C@@]2(C)C(=O)[C@@]12CF | 71.3 ± 0.7 | 20.7 ± 0.7 |
| C/C=C\C1(C)C(O)=C1CF | 75.7 ± 0.7 | 43.6 ± 0.7 |
| C.C=CC(=C)C(=C=O)CF | 77.3 ± 2.1 | 20.1 ± 0.7 |

---

# COC(=O)C(=O)C(C)=O

| product | barrier (kcal/mol) | reaction energy (kcal/mol) |
|---|---|---|
| COC(=O)C(C)=O.[C-]#[O+] | 54.5 ± 0.4 | -2.2 ± 0.4 |
| C=O.CC(=O)C(O)=C=O | 69.9 ± 0.4 | 36.0 ± 0.4 |
| C=C(O)C(=O)C(=O)OC | 71.6 ± 0.4 | 2.6 ± 0.4 |
| CC(=O)C1(O)COC1=O | 89.2 ± 0.4 | -0.5 ± 0.4 |

---

# C=C(CC)SSNC

| product | barrier (kcal/mol) | reaction energy (kcal/mol) |
|---|---|---|
| CCC1(C)S/S1=N\C | 36.2 ± 0.6 | 20.4 ± 0.6 |
| C#CCC.CNSS | 79.4 ± 0.6 | 38.0 ± 0.6 |

---

# CC1=CCCC(C)(N)C1=S

| product | barrier (kcal/mol) | reaction energy (kcal/mol) |
|---|---|---|
| CC1=C([S-])[C@]2(C)CC[C@H]1[NH2+]2 | 37.3 ± 0.7 | 25.9 ± 0.7 |
| CC1=C(S)C(C)(N)CC=C1 | 67.5 ± 0.7 | 5.1 ± 0.7 |
| CC1=CCCC(=N)CC1S | 72.3 ± 0.7 | 9.2 ± 0.7 |
| CC(=N)CC/C=C(/C)[C]S | 74.9 ± 0.7 | 66.5 ± 0.7 |
| CC1=CCC=C(C)C1=S.N | 75.5 ± 0.7 | 8.9 ± 0.7 |
| CC/C=C(/C)C(=S)C(C)=N | 106.9 ± 0.7 | 21.5 ± 0.7 |

---

# CS(=O)C(=O)C(=O)[N+](=O)[O-]

| product | barrier (kcal/mol) | reaction energy (kcal/mol) |
|---|---|---|
| CS(=O)C(=O)C(=O)ON=O | 31.3 ± 0.7 | -14.7 ± 0.7 |
| O=C1CS(=O)C1=O.O=NO | 61.0 ± 0.7 | 7.1 ± 0.7 |
| CS(=O)(=O)C(=O)C(=O)N=O | 62.6 ± 2.1 | -11.7 ± 2.1 |

---

# C=N/C(S)=C(/O)CCO

| product | barrier (kcal/mol) | reaction energy (kcal/mol) |
|---|---|---|
| C/N=C(\S)C(=O)CCO | 40.4 ± 0.7 | -10.7 ± 0.6 |
| OCCC1(O)CN=C1S | 44.1 ± 0.7 | 8.7 ± 0.6 |
| C/N=C(S)\C(O)=C\CO | 45.5 ± 0.7 | 5.2 ± 0.6 |
| C=NC(S)C(=C)O.C=O | 54.8 ± 0.6 | 30.4 ± 0.6 |
| OC1=C(S)NCOCC1 | 56.3 ± 0.7 | -5.2 ± 0.6 |
| OC1CCOCN=C1S | 62.0 ± 0.7 | -2.2 ± 0.6 |
| C=C/C(O)=C(/S)N=C.O | 72.9 ± 0.6 | 14.6 ± 0.6 |

---

# C=CC(=C)OC.O=C=CCc1ccco1

| product | barrier (kcal/mol) | reaction energy (kcal/mol) |
|---|---|---|
| C=CC1(OC)C/C(=C\Cc2ccco2)O1 | 24.4 ± 2.1 | -11.0 ± 0.6 |

---

# NC(=O)CC(=C=O)C(F)F

| product | barrier (kcal/mol) | reaction energy (kcal/mol) |
|---|---|---|
| NC1(F)C/C(=C\F)C(=O)O1 | 45.4 ± 0.7 | -7.2 ± 0.7 |
| N=C(O)CC(=C=O)C(F)F | 49.7 ± 0.7 | 14.0 ± 0.7 |
| O=C1CC(C(F)F)=C(O)N1 | 56.0 ± 0.7 | -10.0 ± 0.7 |
| O=C1CC(C(F)F)C(=O)N1 | 56.9 ± 0.7 | -31.7 ± 0.7 |
| NC1CC(=C(F)F)C(=O)O1 | 75.5 ± 0.7 | 5.3 ± 0.7 |
| N.O=C=CC(=C=O)C(F)F | 75.9 ± 0.7 | 44.2 ± 0.7 |
| CC(=C=O)C(F)F.N=C=O | 89.3 ± 0.7 | 17.1 ± 0.7 |

---

# C[C@H](F)[C@]1(C=S)S[C@@H]1CF

| product | barrier (kcal/mol) | reaction energy (kcal/mol) |
|---|---|---|
| CC(F)C(=C\[S-])/[S+]=C\CF | 45.8 ± 0.7 | 26.2 ± 0.7 |
| C=C[C@]1(C=S)S[C@@H]1CF.F | 60.0 ± 0.7 | 14.3 ± 0.7 |
| C=CF.FCC1S/C1=C\S | 60.2 ± 0.7 | 34.1 ± 0.7 |
| C[C@H](F)[C@@](S)(C=S)/C=C\F | 65.8 ± 0.7 | 7.2 ± 0.7 |

---

# BC1=COC2=CCC12

| product | barrier (kcal/mol) | reaction energy (kcal/mol) |
|---|---|---|
| Bc1coc(C=C)c1 | 16.5 ± 0.6 | -44.3 ± 0.6 |
| BC1=C[C@H]2C[C@@H]1C2=O | 64.4 ± 0.7 | -21.1 ± 0.6 |
| BC1=CO[C@H]2[C@H]3C[C@]123 | 70.9 ± 0.6 | 42.1 ± 0.6 |
| BC1=CCC#COC1 | 76.9 ± 0.6 | 31.9 ± 0.6 |

---

# C/C=C\C(C)=C1NCN1

| product | barrier (kcal/mol) | reaction energy (kcal/mol) |
|---|---|---|
| C=[NH+]/C([NH-])=C(C)/C=C\C | 46.0 ± 0.7 | 30.8 ± 2.1 |
| CC/C=C(\C)C1=NCN1 | 61.6 ± 0.6 | -9.5 ± 0.6 |

---

# ClCC1=C(Cl)NCC1

| product | barrier (kcal/mol) | reaction energy (kcal/mol) |
|---|---|---|
| C=C1CCNC1(Cl)Cl | 27.6 ± 0.6 | 3.1 ± 0.6 |
| ClCC1C[CH-][NH+]=C1Cl | 64.2 ± 0.6 | 31.7 ± 0.6 |
| ClC[C@]12CCN1[C@H]2Cl | 78.0 ± 2.1 | 33.8 ± 0.6 |
| Cl/C=C1/CCN=C1Cl.[H][H] | 100.6 ± 0.6 | 31.5 ± 0.6 |